Computed reactions and their energies (gas phase, no zero-point energy; relative to separate molecules; closed-shell steps only; from a machine-learned potential, ±0.8 kcal/mol)

reactant: C=C(N)SC=N.CSC(C)N
product: CS[C@](C)(N)C[C@H](N)SC=N
reaction energy: -20.1 kcal/mol